Isomers by computed energy, kJ/mol (electronic energies, gas phase; best shapes found; machine-learned potential, ±2 kJ/mol)

NC(=O)CCC(Cl)Br < N=C(O)CCC(Cl)Br < N/C(O)=C/CC(Cl)Br
0, 51, 91

N=NC1(S)COCO1 < N=NC(=S)COCO < NN1SC12COCO2 < N=[NH+]C1([S-])COCO1
0, 34, 39, 74